Lowest calculated barriers found (gas phase, no zero-point energy; products apart; from a machine-learned potential, ±0.8 kcal/mol)

From CS(=O)(=O)C/C(=N/O)B(O)O

| product | barrier (kcal/mol) | reaction energy (kcal/mol) | kind |
|---|---|---|---|
| CS(=O)(=O)CC#N.OB(O)O | 32.1 | -37.7 |  |
| CS(=O)(=O)CC([NH+]=O)=[B-](O)O | 54.5 | 4.4 | [1,2] hydrogen shift |
| C=S(=O)(O)C/C(=N/O)B(O)O | 64.7 | 46.9 | [1,3] hydrogen shift |
| CS(=O)(O)=C/C(=N/O)B(O)O | 66.5 | 38.4 | [1,3] hydrogen shift |
| CS(=O)(=O)CC(N=O)B(O)O | 68.4 | 18.1 | [1,3] hydrogen shift |